Computed reactions and their energies (gas phase, no zero-point energy; reactants and products apart; ±2 kJ/mol)

From C=CCOC/N=C/C

| product | reaction energy (kJ/mol) |
|---|---|
| CC1CCCOC=N1 | -102 |
| C/C=N/C=O.C=CC | -14 |
| C=CC=O.C=NCC | +30 |
| C=CCOCNC=C | +14 |
| CC1=NCOCCC1 | -90 |
| C=CCO.C=CN=C | +84 |

---

From CB/C=C(/N)O.[O-]C1=C=[NH+]CO1

| product | reaction energy (kJ/mol) |
|---|---|
| CB[C@H](C(N)=O)[C@H]1NCOC1=O | -268 |